Computed activation energies (gas phase, no zero-point energy; closed-shell steps only)

reaction, barrier (kcal/mol)
C/N=C(/N)C1(PC)CO1 -> CNC(=N)C1(PC)CO1 | 46 ± 1
CCC1CBON1 -> B=O.C=C(N)CC | 52 ± 1
CCC1CBON1 -> C=[BH-]O/[NH+]=C/CC | 61 ± 1
CCC1CBON1 -> CCC(=N)CBO | 63 ± 2
CC1C=C1SC=S -> C/C=C\[C]SC=S | 26 ± 1
CC1C=C1SC=S -> C=S.CC1=CC1=S | 58 ± 1
CC1C=C1SC=S -> CC=S.S=C1C=C1 | 86 ± 1
C#[N+][BH2-]C -> C=NBC | 20 ± 1
C#[N+][BH2-]C -> BN=CC | 34 ± 1
C#[N+][BH2-]C -> C[BH-]1C=[NH+]1 | 43 ± 1
C#[N+][BH2-]C -> C[N+]1=C[BH2-]1 | 56 ± 1
C#[N+][BH2-]C -> B/N=C\C | 61 ± 1
C=CCC(=C)C(CN)OC -> C=CC/C(C)=C/OC.C=N | 52 ± 1
C=CCC(=C)C(CN)OC -> COC(CN)=C1CCCC1 | 63 ± 2
C=CCC(=C)C(CN)OC -> C=C(C1CC1)C(CN)OC | 72 ± 1
C=CCC(=C)C(CN)OC -> C=CCC(=C)/C=C/N.CO | 72 ± 1
C=CCC(=C)C(CN)OC -> C#CC(CN)OC.C=CC | 75 ± 1
C=N[C@@](C)(N)[C@H](CN)OCF -> C=N.CC(=N)C(CN)OCF | 57 ± 1